Loss of hydrogen fluoride: 15 computed examples (electronic energies, gas phase; products apart; closed-shell steps only; ±0.03 eV)

reaction energy in eV
NC(F)=C=C1NCCCO1>>F.NC#CC1=NCCCO1  0.25
C=C(CC)/C(S)=C(/C)F>>C=C=C(S)C(=C)CC.F  1.13
NCC1(F)[C@@H](N)[C@@H]1N>>F.NC=C1[C@@H](N)[C@@H]1N  0.84
CCC(C)(C)C(N)(F)OC>>CCC(C)(C)C(=N)OC.F  0.28
CC(C)OCC(O)(F)CC=S>>CC(C)OCC(=O)CC=S.F  0.51
CC1=CO[C@@](F)(S)[C@@H]1NN>>CC1=COC(=S)C1NN.F  0.14
C=C(C)C(F)CN(N)CC>>C=C(C)/C=C/N(N)CC.F  0.17
NC(F)=C=CC(O)Cl>>F.N=C=C=CC(O)Cl  0.69
F[C@@H]1C[C@H]1CCl>>ClCC1=CC1.F  1.54
CC(C)(C)SC(F)=S>>CC1(C)CC(=S)S1.F  0.20
CB[C@@H](CF)[C@H](F)OC>>CB/C(=C\OC)CF.F  0.65
CB[C@@H](CF)[C@H](F)OC>>C=C(BC)C(F)OC.F  0.43
C=C=C(S)[C@@H](F)[C@H](C)S>>C#C/C(S)=C\C(C)S.F  0.53
O=C(Cl)CC(F)=C=C=S>>F.O=C(Cl)C=C=C=C=S  0.58
CC1C=C(Br)P(F)C1=S>>CC1=CC(Br)=PC1=S.F  1.11